Lowest calculated barriers found (electronic energies, gas phase; products apart; ±3 kJ/mol)

C=C(C)C1(N)NSCCS1
- C=C(C)C(=N)NSCCS: Ea = 117 kJ/mol, energy change 13 kJ/mol
- C=C(C)C1([NH3+])[N-]SCCS1: Ea = 198 kJ/mol, energy change 138 kJ/mol  ([1,3] hydrogen shift)
- C=C(C)C1=NSCCS1.N: Ea = 226 kJ/mol, energy change 7 kJ/mol  (loss of ammonia)
- C=C(C)C(=N)SCCSN: Ea = 231 kJ/mol, energy change 18 kJ/mol
- C=C(C)C(N)(N)SCC=S: Ea = 272 kJ/mol, energy change 31 kJ/mol